Calculated barriers (gas phase, electronic energies; relative to separate molecules; closed-shell steps only)

CN(CCl)CC(F)S
  CN(CCl)CC=S.F   Ea = 48.1 ± 0.6 kcal/mol  (loss of hydrogen fluoride)
  CN(/C=C/S)CCl.F   Ea = 59.7 ± 0.6 kcal/mol  (loss of hydrogen fluoride)
  CN(C)CCl.FC=S   Ea = 79.1 ± 0.6 kcal/mol
  C=NC.FC(S)CCl   Ea = 81.3 ± 0.6 kcal/mol

* * *

BrC1=NCC1.ONc1cnnnc1Cl
  O/N=C1/C(Cl)=NN=N[C@@H]1[C@@]1(Br)CCN1   Ea = 21.4 ± 1.0 kcal/mol  (addition)
  ON[C@@]1([C@H]2CC(Br)=N2)C=NNN=C1Cl   Ea = 66.2 ± 1.0 kcal/mol  (addition)
  CC/N=C(/Br)ONc1cnnnc1Cl   Ea = 78.4 ± 1.0 kcal/mol

* * *

C#C/N=C1/SC[C@@H]2C[C@H]12
  C1=CCC2C=C(N=1)SC2   Ea = 75.2 ± 0.7 kcal/mol  ([1,5] shift of a group)

* * *

CC1(C)[C@@H]2C[C@@]1(F)CO2
  C=C(F)COC=C(C)C   Ea = 54.9 ± 2.1 kcal/mol
  CC1(C)C=CC1(F)CO   Ea = 73.0 ± 0.6 kcal/mol
  CC1(C)CCC1(F)C=O   Ea = 79.6 ± 2.1 kcal/mol
  C=C(C)[C@@H]1C[C@@H](F)CO1   Ea = 88.1 ± 0.7 kcal/mol